Calculated reactions, lowest barriers found (gas phase, no zero-point energy; relative to the pair in contact; products in contact; from a machine-learned potential)

Reactions of C=[N+]([O-])[O-].CC(C)/C=C\O
- CC(C)/C=C\[O-].C[N+](=O)[O-]: ΔE -1.7 ± 0.7 kcal/mol, activation energy 3.5 ± 0.7 kcal/mol


Reactions of BrC1CO1.C=[N+]([O-])[O-]
- C=[N+]([O-])OCC=O.[Br-]: ΔE -41.1 ± 0.8 kcal/mol, activation energy 9.7 ± 0.6 kcal/mol
- O=CCC[N+](=O)[O-].[Br-]: ΔE -72.0 ± 0.8 kcal/mol, activation energy 10.5 ± 0.6 kcal/mol
- C=[N+]([O-])OC1CO1.[Br-]: ΔE -20.1 ± 0.7 kcal/mol, activation energy 18.2 ± 0.8 kcal/mol
- C[N+](=O)[O-].[Br-].[C]1CO1: ΔE 8.9 ± 0.8 kcal/mol, activation energy 22.3 ± 0.6 kcal/mol
- O=[N+]([O-])CC(Br)C[O-]: ΔE -22.0 ± 0.6 kcal/mol, activation energy 25.3 ± 0.6 kcal/mol


Reactions of C=[N+]([O-])[O-].COC(=O)/C=C/P(C)C
- CO/C([O-])=C/C(C[N+](=O)[O-])P(C)C: ΔE -13.4 ± 0.9 kcal/mol, activation energy 6.2 ± 0.9 kcal/mol
- C=[N+]([O-])OC.CP(C)/C=C/C(=O)[O-]: ΔE -1.8 ± 0.9 kcal/mol, activation energy 61.2 ± 0.9 kcal/mol
- C=[N+]([O-])OP(C)C.[CH-]=CC(=O)OC: ΔE 44.4 ± 0.9 kcal/mol, activation energy 66.6 ± 0.9 kcal/mol


Reactions of C=[N+]([O-])[O-].COCOCBr
- C=[N+]([O-])OCOCOC.[Br-]: ΔE -11.8 ± 0.8 kcal/mol, activation energy 7.7 ± 0.9 kcal/mol
- COCOCC[N+](=O)[O-].[Br-]: ΔE -39.9 ± 0.8 kcal/mol, activation energy 11.9 ± 0.8 kcal/mol
- C=O.C=[N+]([O-])OCOC.[Br-]: ΔE -7.4 ± 0.9 kcal/mol, activation energy 25.3 ± 0.9 kcal/mol
- C=O.COCC[N+](=O)[O-].[Br-]: ΔE -30.1 ± 0.8 kcal/mol, activation energy 29.5 ± 0.9 kcal/mol
- COC[O-].O=[N+]([O-])CCBr: ΔE -1.7 ± 0.7 kcal/mol, activation energy 51.6 ± 0.8 kcal/mol


Reactions of C=C[O-].C[Si](C)(Cl)CCCO
- CC=O.C[Si](C)(Cl)CCC[O-]: ΔE 6.8 ± 0.8 kcal/mol, activation energy 8.1 ± 0.8 kcal/mol
- C=COCCC[Si](C)(C)O.[Cl-]: ΔE -25.9 ± 0.8 kcal/mol, activation energy 73.6 ± 0.8 kcal/mol
- C[Si](C)(Cl)CCC(O)CC[O-]: ΔE -7.8 ± 0.8 kcal/mol, activation energy 101.7 ± 2.1 kcal/mol


Reactions of C=C[O-].CS(=O)C[Si](C)(C)Cl
- C/S([O-])=C\[Si](C)(C)Cl.C=CO: ΔE 3.4 ± 0.8 kcal/mol, activation energy 6.6 ± 0.8 kcal/mol
- C=COC.C[Si](C)(Cl)CS[O-]: ΔE 9.5 ± 0.8 kcal/mol, activation energy 60.5 ± 0.8 kcal/mol